Easiest computed reactions found for C#CC(C)C, by partner (electronic energies, gas phase; relative to separate molecules; closed-shell steps only)

| partner | products | barrier (kcal/mol) | reaction energy (kcal/mol) |
|---|---|---|---|
| furan | CC(C)C1=C[C@H]2C=C[C@@H]1O2 | 28.4 ± 0.4 | -12.6 ± 0.4 |
| formic acid | C=C(OC=O)C(C)C | 30.1 ± 0.4 | -26.7 ± 0.3 |
| phosphine | C=C(P)C(C)C | 47.5 ± 0.4 | -36.4 ± 0.4 |
| boron trifluoride | CC(C)/C(F)=C/B(F)F | 28.8 ± 0.6 | -1.4 ± 0.6 |
| dimethylborane | CB(C)/C=C/C(C)C | 5.7 ± 0.6 | -49.2 ± 0.6 |
| methylenetrimethylphosphorane | CC(C)C#CP(C)(C)(C)C | 14.9 ± 0.7 | -7.3 ± 0.7 |
| methylamine | C=C(NC)C(C)C | 68.4 ± 0.5 | -37.1 ± 0.5 |
| pyridine | CC(C)C1=C[C@H]2C=C[C@@H]1C=N2 | 34.0 ± 0.8 | -13.2 ± 0.8 |
| methylborane | CB/C=C/C(C)C | -3.5 ± 0.5 | -51.1 ± 0.5 |
| imidazole | CC(C)C1=C[C@H]2C=N[C@@H]1N2 | 31.1 ± 0.7 | -6.9 ± 0.7 |
| phosphaethene | CPC=C=C(C)C | 13.8 ± 0.5 | -34.0 ± 0.5 |